Computed barriers for different R in [R]CC=N with methylamine (addition) (electronic energies, gas phase; relative to separate molecules; lowest routes found; from a machine-learned potential, ±0.5 kcal/mol)

R = 2-furyl: CN.N=CCc1ccco1 → CNC(N)Cc1ccco1

barrier, reaction energy (kcal/mol)
amino: 36.8, -17.1
vinyl: 37.7, -17.2
H: 39.8, -16.4
tert-butyl: 39.8, -14.8
2-furyl: 40.3, -16.6
hydroxy: 41.6, -16.9